Calculated reactions, lowest barriers found (electronic energies, gas phase; products apart; closed-shell steps only; from a machine-learned potential)

reactant: C=CC(C)C(C)(C)C(=O)F
product: C/C=C/COC(F)=C(C)C
reaction energy: 30.3 ± 0.7 kcal/mol
barrier: 49.1 ± 0.7 kcal/mol

reactant: C=CC(C)C(C)(C)C(=O)F
product: C/C=C\C.C=C(C)C(=O)F
reaction energy: 21.2 ± 0.7 kcal/mol
barrier: 55.5 ± 0.7 kcal/mol

reactant: C=CC(C)C(C)(C)C(=O)F
product: C=CC=C.CC(C)=C(O)F
reaction energy: 43.9 ± 0.7 kcal/mol
barrier: 61.8 ± 0.7 kcal/mol

reactant: C=CC(C)C(C)(C)C(=O)F
product: C=C=CC.CC(C)=C(O)F
reaction energy: 56.7 ± 0.7 kcal/mol
barrier: 76.4 ± 0.7 kcal/mol

reactant: C=CC(C)C(C)(C)C(=O)F
product: C[C@@H]1C[C@H]1C(C)(C)C(=O)F
reaction energy: 4.7 ± 0.7 kcal/mol
barrier: 85.0 ± 2.1 kcal/mol

reactant: C=CC(C)C(C)(C)C(=O)F
product: C=CC(C)C(C)(C)F.[C-]#[O+]
reaction energy: 14.6 ± 0.7 kcal/mol
barrier: 88.5 ± 0.7 kcal/mol

reactant: C=CC(C)C(C)(C)C(=O)F
product: C[C@@H]1C[C@@](C)(C(=O)F)[C@H]1C
reaction energy: -0.9 ± 0.7 kcal/mol
barrier: 97.3 ± 0.7 kcal/mol

* * *

reactant: C=C=CS/C(C)=C(\C)CCC
product: C#CCC(C)(CCC)C(C)=S
reaction energy: -2.4 ± 0.8 kcal/mol
barrier: 29.2 ± 0.8 kcal/mol

reactant: C=C=CS/C(C)=C(\C)CCC
product: C=C(CCC)C(C)=S.C=C=C
reaction energy: 18.7 ± 0.8 kcal/mol
barrier: 58.5 ± 0.8 kcal/mol

* * *

reactant: CN1C(=S)[C@@]2(C)C[C@@]12C
product: CC1=C(C)N(C)C(=S)C1
reaction energy: -36.2 ± 0.6 kcal/mol
barrier: 51.0 ± 0.7 kcal/mol

reactant: CN1C(=S)[C@@]2(C)C[C@@]12C
product: C/N=C(/C)CC(C)=C=S
reaction energy: 1.0 ± 0.6 kcal/mol
barrier: 66.4 ± 2.1 kcal/mol

* * *

reactant: C[C@@H]1[C@H](S)[C@@]1(C)F
product: CCC(C)(F)C=S
reaction energy: -10.2 ± 0.5 kcal/mol
barrier: 56.2 ± 0.5 kcal/mol

* * *

reactant: C1COCOCO1
product: C1COCO1.C=O
reaction energy: 19.3 ± 0.3 kcal/mol
barrier: 68.2 ± 0.3 kcal/mol

reactant: C1COCOCO1
product: [CH]OCCOCO
reaction energy: 58.9 ± 0.3 kcal/mol
barrier: 71.8 ± 0.3 kcal/mol

reactant: C1COCOCO1
product: C=COCOCO
reaction energy: 8.7 ± 0.3 kcal/mol
barrier: 75.3 ± 0.3 kcal/mol

reactant: C1COCOCO1
product: C=O.C=O.CC=O
reaction energy: 29.1 ± 0.3 kcal/mol
barrier: 84.5 ± 0.3 kcal/mol

reactant: C1COCOCO1
product: CCOCOC=O
reaction energy: -16.2 ± 0.3 kcal/mol
barrier: 89.0 ± 2.0 kcal/mol

reactant: C1COCOCO1
product: C1=COCOCO1.[H][H]
reaction energy: 32.5 ± 0.3 kcal/mol
barrier: 107.2 ± 0.4 kcal/mol

* * *

reactant: C[C@@H](S)O[C@H](N)Br
product: CC=S.NC(O)Br
reaction energy: 15.0 ± 0.5 kcal/mol
barrier: 43.9 ± 0.5 kcal/mol

reactant: C[C@@H](S)O[C@H](N)Br
product: CC(O)S.N=CBr
reaction energy: 16.4 ± 0.5 kcal/mol
barrier: 55.8 ± 0.5 kcal/mol

reactant: C[C@@H](S)O[C@H](N)Br
product: C.NC(Br)OC=S
reaction energy: 12.7 ± 0.5 kcal/mol
barrier: 89.9 ± 2.1 kcal/mol